Calculated reaction path (gas phase, no zero-point energy; machine-learned potential, ±1.9 kJ/mol)

CCC(N)(N)Br → CCC(N)=[NH2+].[Br-] (dissociation)

15
reactant, positions in Å
C -0.2 1.0 1.6
C -0.8 0.4 0.4
C 0.1 -0.4 -0.6
N -0.5 -0.9 -1.7
N 1.3 0.3 -0.9
Br 0.7 -2.1 0.7
H 0.3 0.2 2.2
H -1.0 1.5 2.2
H 0.5 1.8 1.3
H -1.6 -0.3 0.6
H -1.3 1.1 -0.3
H -1.3 -1.5 -1.5
H 0.1 -1.4 -2.3
H 1.8 0.6 -0.0
H 1.9 -0.2 -1.5

15
transition state, 11 kJ/mol above the reactant
C -0.2 1.1 1.5
C -0.9 0.5 0.3
C 0.0 -0.1 -0.7
N -0.5 -0.9 -1.7
N 1.3 0.2 -0.7
Br 1.0 -2.7 0.5
H 0.4 0.4 2.0
H -0.9 1.5 2.2
H 0.4 2.0 1.2
H -1.5 -0.3 0.6
H -1.5 1.2 -0.2
H -1.4 -1.2 -1.5
H 0.1 -1.6 -2.1
H 1.7 0.6 0.1
H 1.9 -0.5 -1.2

15
product, -52 kJ/mol relative to the reactant
C -0.3 1.5 1.4
C -0.9 0.6 0.3
C -0.0 -0.4 -0.3
N -0.5 -1.3 -1.1
N 1.3 -0.3 -0.2
Br 2.2 -2.7 -2.0
H 0.1 0.9 2.2
H -1.1 2.1 1.8
H 0.5 2.1 1.0
H -1.8 0.1 0.7
H -1.3 1.3 -0.5
H -1.5 -1.4 -1.2
H 0.1 -2.0 -1.5
H 1.7 0.5 0.4
H 1.9 -1.0 -0.7

Bond lengths, start to saddle to product (Å; atoms in order): C3–Br6 2.20, 3.01, 3.58